Lowest calculated barriers found (gas phase, electronic energies; relative to separate molecules; products apart, ions in contact; closed-shell steps only)

C/N=C\C(C)(/N=C/N)OC
* C/N=C\C(C)(NC=N)OC, ΔE 2.6 ± 0.7 kcal/mol, barrier 49.3 ± 0.7 kcal/mol  ([1,3] hydrogen shift)
* C=N[C@@H]1[C@H](N)N[C@]1(C)OC, ΔE 10.3 ± 0.7 kcal/mol, barrier 54.6 ± 0.7 kcal/mol
* C/N=C\C(C)=N/CN.C=O, ΔE 20.6 ± 0.7 kcal/mol, barrier 57.1 ± 0.7 kcal/mol  (loss of formaldehyde)
* CN/C=C(/C)OC.N#CN, ΔE 12.7 ± 0.7 kcal/mol, barrier 61.0 ± 0.7 kcal/mol
CCC(NC)C(=O)ON[SiH3]
* CCC(NC)C(=O)O[SiH2]N, ΔE -84.6 ± 0.7 kcal/mol, barrier 48.3 ± 0.7 kcal/mol
* CC[C@@H](NC)[C@@H]1ON[SiH2]O1, ΔE -17.4 ± 0.7 kcal/mol, barrier 52.4 ± 0.7 kcal/mol
* CCC(NC)C(=O)O.N=[SiH2], ΔE -6.0 ± 0.7 kcal/mol, barrier 63.2 ± 0.7 kcal/mol
* C=N.CC/C=C(\O)ON[SiH3], ΔE 44.8 ± 0.7 kcal/mol, barrier 77.7 ± 0.7 kcal/mol
C/C=N/OC.Nc1[nH]ncc1O
* CON[C@@H](C)[C@@]1(N)NN=CC1=O, ΔE -4.2 ± 0.8 kcal/mol, barrier 19.8 ± 0.8 kcal/mol  (addition)
* CON[C@@H](C)[C@]1(N)NN=CC1=O, ΔE -3.4 ± 0.8 kcal/mol, barrier 25.3 ± 0.8 kcal/mol  (addition)
* CON[C@@H](C)[C@@]1(O)C=NNC1=N, ΔE -2.3 ± 0.8 kcal/mol, barrier 27.7 ± 0.9 kcal/mol  (addition)
* CCN(OC)C1(N)NN=CC1=O, ΔE 0.1 ± 0.8 kcal/mol, barrier 33.8 ± 0.8 kcal/mol  (addition)
* CON[C@@H](C)[C@H]1N=NC(N)=C1O, ΔE 7.0 ± 0.8 kcal/mol, barrier 34.5 ± 0.8 kcal/mol  (addition)
* CCN(OC)C1(O)C=NNC1=N, ΔE 2.7 ± 0.8 kcal/mol, barrier 39.6 ± 0.9 kcal/mol  (addition)
CC(F)OC(=N)C(=O)O
* C=COC(=N)C(=O)O.F, ΔE 21.1 ± 0.6 kcal/mol, barrier 59.9 ± 0.6 kcal/mol  (loss of hydrogen fluoride)
* C=CF.NC(=O)C(=O)O, ΔE 7.0 ± 0.6 kcal/mol, barrier 60.8 ± 0.6 kcal/mol
* CC(F)OC1=NC1(O)O, ΔE 47.1 ± 0.6 kcal/mol, barrier 60.8 ± 0.7 kcal/mol
* CC(O)F.N#CC(=O)O, ΔE 14.9 ± 0.6 kcal/mol, barrier 69.3 ± 0.6 kcal/mol
* C=CF.N=C(O)C(=O)O, ΔE 23.4 ± 0.6 kcal/mol, barrier 73.9 ± 0.6 kcal/mol
* CC(F)OC#N.O=CO, ΔE 26.9 ± 0.6 kcal/mol, barrier 108.6 ± 2.1 kcal/mol  (loss of formic acid)
CNCC#C[SiH](C)/C(N)=C/S
* CNCC#C[SiH](C)C(=N)CS, ΔE 4.4 ± 0.8 kcal/mol, barrier 36.7 ± 0.8 kcal/mol
F[C@H]1[C@@H]2[C@@H](CCl)[C@H]12
* F/C=C/C=C\CCl, ΔE -26.7 ± 0.5 kcal/mol, barrier 43.9 ± 0.5 kcal/mol
* ClC[C@@H]1C2=C[C@H]21.F, ΔE 42.0 ± 0.5 kcal/mol, barrier 59.0 ± 0.6 kcal/mol  (loss of hydrogen fluoride)
* C[C@]1(Cl)[C@@H]2[C@@H](F)[C@@H]21, ΔE -1.6 ± 0.5 kcal/mol, barrier 67.9 ± 0.5 kcal/mol
* FCC1C=C1CCl, ΔE 6.5 ± 0.5 kcal/mol, barrier 76.3 ± 0.5 kcal/mol
* C=C[C@@H]1[C@@H](F)[C@H]1Cl, ΔE -11.6 ± 0.5 kcal/mol, barrier 77.7 ± 0.5 kcal/mol
OC(=[OH+])CC(F)(F)F
* OC(O)(F)C[C+](F)F, ΔE 38.5 ± 0.6 kcal/mol, barrier 43.6 ± 0.6 kcal/mol  ([1,3] shift of a group)
* O=C([OH2+])CC(F)(F)F, ΔE 20.4 ± 0.6 kcal/mol, barrier 51.6 ± 0.6 kcal/mol  ([1,3] hydrogen shift)
* O.[O+]#CCC(F)(F)F, ΔE 19.4 ± 0.6 kcal/mol, barrier 55.2 ± 0.6 kcal/mol  (loss of water)
* F.OC(=[OH+])C=C(F)F, ΔE 9.7 ± 0.6 kcal/mol, barrier 62.5 ± 0.6 kcal/mol  (loss of hydrogen fluoride)
* CC(=[OH+])OC(F)(F)F, ΔE 8.7 ± 0.6 kcal/mol, barrier 90.9 ± 0.6 kcal/mol
CCC(O)(O)CSC
* CCC(=O)CSC.O, ΔE 9.4 ± 0.6 kcal/mol, barrier 47.9 ± 0.6 kcal/mol  (loss of water)
* CC/C(O)=C/SC.O, ΔE 15.7 ± 0.6 kcal/mol, barrier 63.6 ± 0.6 kcal/mol  (loss of water)
* C/C=C(\O)CSC.O, ΔE 18.0 ± 0.6 kcal/mol, barrier 68.3 ± 0.6 kcal/mol  (loss of water)
* CCC(=O)O.CSC, ΔE 1.0 ± 0.6 kcal/mol, barrier 79.8 ± 0.6 kcal/mol
* CC.CSCC(=O)O, ΔE 2.4 ± 0.6 kcal/mol, barrier 84.2 ± 0.6 kcal/mol  (loss of ethane)